Isomers, calculated energies in kcal/mol (gas phase, electronic energies; best shapes found; machine-learned potential)

C[C@]1(N)CS[C@H](F)C1 < CC(N)(/C=C/F)CS < CCC(N)(S)/C=C/F < C[C@]1(N)[C@H](S)[C@H]1CF < C[C@]1(CS)N[C@@H]1CF < CC([NH3+])(/[C-]=C/F)CS
0.0, 19.9 ± 0.6, 20.8 ± 0.6, 26.8 ± 0.6, 30.6 ± 0.6, 81.4 ± 0.6

S=C=CC1=C2CCSC12 < C=C1C(=C=C=S)C1SC < C=[S+]C1C(C)=C1C#C[S-]
0.0, 15.9 ± 0.7, 49.1 ± 2.1

C=C(C)C(=C\C)/C=C/N < C=C/C(=C\CN)C(=C)C < C=C(C)C1=C(CN)C1C < CC(C)=C1C(C)=C1CN < CC/C(C)=C1C=C\1CN
0.0, 9.3 ± 0.7, 32.4 ± 0.6, 36.6 ± 0.6, 42.4 ± 0.6

COC(C)OC(=S)C=O < CO[C@H](C)O[C@@H]1SC1=O < CO[C@H]1C[C@@](S)(C=O)O1 < COC(C)OC(S)=C=O < COC(C)[OH+]C([S-])=C=O
0.0, 11.0 ± 0.6, 12.0 ± 0.6, 19.8 ± 0.6, 61.3 ± 0.6

CCC(=N)N < CC=C(N)N < NC1(N)CC1 < C/C=C(/[NH-])[NH3+]
0.0, 8.7 ± 0.3, 22.7 ± 0.3, 55.2 ± 0.3

C=C1C=CC(=O)C1=C < O=C1C=CC2=C1CC2 < O=C1CC=C2CC=C12 < OC1=C2CC=C2C=C1
0.0, 33.5 ± 0.3, 34.2 ± 0.3, 43.4 ± 0.3

C#CN=C=C=S < [S-]C1=C=[N+]=C=C1 < C1=CSC#CN=1 < S=C=C1C=C=N1
0.0, 27.2 ± 2.1, 33.6 ± 2.0, 67.5 ± 2.1

C=CC1C=NCSC1 < C=NCC/C=C/C=S < C=C/C=C/SCN=C < C=CC(C=S)CN=C
0.0, 12.8 ± 0.6, 17.9 ± 0.6, 20.3 ± 0.6

CC1CCOC(=C=O)C1=O < CC1=C2OC(=O)C2OCC1 < C=CC(C)C(=O)C(=O)C=O < CC1=C(O)C(=C=O)OCC1 < CC1CCOC2=C1OC2=O < C=COC(=C=O)/C(O)=C/C
0.0, 5.2 ± 0.4, 5.4 ± 0.4, 10.8 ± 0.4, 13.2 ± 0.4, 30.7 ± 0.4

CC(=O)Nc1cncs1 < C/C(O)=N\c1cncs1 < O=C1CC2(C=NCS2)N1 < C=C(O)Nc1cncs1 < CC12NC1(/C=N\C=S)O2
0.0, 9.9 ± 0.6, 21.1 ± 0.6, 26.9 ± 0.6, 75.9 ± 0.6